Calculated reactions, lowest barriers found (gas phase, electronic energies; products apart; machine-learned potential)

{
 "reactant": "N/C(Cl)=C1/C=NC1S",
 "reactions_kcal_mol": [
  {
   "product": "N/C(Cl)=C1/C=[NH+]C1[S-]",
   "barrier": 34.5,
   "reaction_energy": 12.4,
   "error": 0.6,
   "type": "[1,3] hydrogen shift"
  },
  {
   "product": "NC(Cl)=C=C/N=C/S",
   "barrier": 36.9,
   "reaction_energy": 10.3,
   "error": 0.6,
   "type": "ring opening"
  },
  {
   "product": "N=C(Cl)[C@@H]1C=N[C@H]1S",
   "barrier": 47.0,
   "reaction_energy": -2.2,
   "error": 0.6
  },
  {
   "product": "Cl.N=C=C1C=NC1S",
   "barrier": 52.3,
   "reaction_energy": 27.5,
   "error": 0.6,
   "type": "loss of hydrogen chloride"
  },
  {
   "product": "N=C(Cl)C1=CN=C1.S",
   "barrier": 58.5,
   "reaction_energy": 52.2,
   "error": 0.6,
   "type": "loss of hydrogen sulfide"
  },
  {
   "product": "NC(S)(Cl)C1=CN=C1",
   "barrier": 67.0,
   "reaction_energy": 38.8,
   "error": 2.1,
   "type": "[1,5] shift of a group"
  }
 ]
}